Substituent effects on [R]CC(CO)c1ccncc1 (loss of formaldehyde), computed (gas phase, no zero-point energy; products apart; closed-shell steps only; lowest routes found; ±0.8 kcal/mol)

R = formyl: O=CCC(CO)c1ccncc1 → C=O.O=CCCc1ccncc1

| R | barrier relative to R = H (kcal/mol) | reaction energy (kcal/mol) |
|---|---|---|
| chloromethyl | 0 | 20 |
| H | 0 | 20 |
| 4-chlorophenyl | 0 | 19 |
| formyl | 1 | 20 |
| mercapto | 1 | 19 |
| methylsulfonyl | 2 | 20 |
(R = H: 93 kcal/mol)